Isomers by computed energy, kJ/mol (gas phase, electronic energies; best shapes found)

C=C1CPCN1C  0
C=C1N(C)CP1C  50 ± 2
CN1[C]CCPC1  147 ± 2
C#CN(C)CPC  166 ± 2
C=[N+](C)/[C-]=C\PC  262 ± 2

CC(=O)N\C=C/C=C/C=C\CF  0
C=C/C=C\C(F)/C=C\NC(C)=O  14 ± 4
CC(=O)N/C=C\C/C=C\C=C\F  15 ± 4

CCC(CC)OC(C)=O  0
CC[C@@H]1O[C@H](C)O[C@H]1C  68 ± 2
CCOC(C)C(=O)CC  96 ± 2
C/C=C(\CC)OC(C)O  109 ± 2
C/C=C\[C@H](C)O[C@@H](C)O  115 ± 2
C=CO[C@@H](CC)[C@H](C)O  141 ± 2

S=NC1NCNc2c[nH]nc21  0
S=NC1NCNC2=C1N=NC2  77 ± 9
S=N[C@@H]1NCN[C@@H]2C=NN=C12  111 ± 9
C=N[C@@H](N=S)[C@H]1N=NCC1=N  153 ± 9
S=NC1[NH2+]C[N-]C2=C1N=NC2  203 ± 9